Calculated barriers (electronic energies, gas phase; closed-shell steps only; from a machine-learned potential)

reactant: CC/C=N\C(O)=C=O
product: C=C/N=C(/O)C(C)=O
barrier: 2.27 ± 0.02 eV

* * *

reactant: N=C1CC=C1C(=S)Cl
product: C=CC(=C=N)C(=S)Cl
barrier: 1.43 ± 0.02 eV

reactant: N=C1CC=C1C(=S)Cl
product: ClC1=C2[C@H]3C[C@]23NS1
barrier: 2.80 ± 0.03 eV

reactant: N=C1CC=C1C(=S)Cl
product: N=C1C=C/C1=C(/S)Cl
barrier: 2.85 ± 0.03 eV

reactant: N=C1CC=C1C(=S)Cl
product: N#CC/C=C/C(=S)Cl
barrier: 3.49 ± 0.02 eV

reactant: N=C1CC=C1C(=S)Cl
product: C/C=C(\C#N)C(=S)Cl
barrier: 3.53 ± 0.03 eV

reactant: N=C1CC=C1C(=S)Cl
product: NC1=CC=C1C(=S)Cl
barrier: 4.20 ± 0.02 eV

* * *

reactant: CC=C=C(C)C(=N)C(=O)OO
product: CC=C=C(C)C#[NH+].O=C=O.[OH-]
barrier: 1.81 ± 0.09 eV

reactant: CC=C=C(C)C(=N)C(=O)OO
product: C/C=C1\OOC(=O)C(=N)C1C
barrier: 2.58 ± 0.03 eV